Calculated reactions, lowest barriers found (gas phase, electronic energies; products apart; closed-shell steps only)

CSCSSC[Si](C)(C)C

| product | reaction energy (kcal/mol) | barrier (kcal/mol) |
|---|---|---|
| CSC=S.C[Si](C)(C)CS | +19.1 ± 0.7 | 67.8 ± 0.7 |
| C.C=[Si](C)CSSCSC | +53.1 ± 0.7 | 95.1 ± 0.7 |
| CSSC(SC)[Si](C)(C)C | -1.4 ± 0.7 | 95.4 ± 0.7 |

CC12COCON1C2

| product | reaction energy (kcal/mol) | barrier (kcal/mol) |
|---|---|---|
| C=[N+]=C(C)COC[O-] | +25.6 ± 0.6 | 47.3 ± 0.6 |
| CC1(COC=O)CN1 | -49.5 ± 0.6 | 50.2 ± 2.1 |
| C=C1CNOCOC1 | -8.8 ± 0.6 | 65.5 ± 0.6 |
| CC1C=NOCOC1 | -17.9 ± 0.6 | 87.0 ± 2.1 |

C=CC(Cl)(Cl)C(=S)C1C=C1

| product | reaction energy (kcal/mol) | barrier (kcal/mol) |
|---|---|---|
| ClC1=CCSC1(Cl)C1C=C1 | -20.1 ± 0.7 | 33.2 ± 0.8 |
| C=CC(Cl)(Cl)C(S)=C1C=C1 | +3.9 ± 0.7 | 66.6 ± 0.7 |